Computed barriers and reaction energies (gas phase, electronic energies; reactants and products apart; closed-shell steps only; from a machine-learned potential, ±0.7 kcal/mol)

CC(C)(N)/[C:1](O)=C\[OH:2]>>CC(C)(N)[CH:1](O)C=[O:2]
broken O2–H3; formed C1–H3
barrier 64.0 kcal/mol   ΔE = -7.8 kcal/mol

CC(C)(N)/C([OH:1])=[CH:2]\O>>CC(C)(N)C(=[O:1])[CH2:2]O
broken O1–H3; formed C2–H3
barrier 64.2 kcal/mol   ΔE = -10.2 kcal/mol

C[C:1](C)(N)/[C:2](=C\O)[OH:3]>>C[CH:1](C)N.OC=[C:2]=[O:3]
broken C1–C2, O3–H4; formed C1–H4
barrier 98.1 kcal/mol   ΔE = 34.2 kcal/mol

* * *

C1PC(=[CH2:2])C1=[CH2:1].CCc1no[cH:4][cH:3]1>>CCC1=NO[C@H:4]2[CH2:2]C3=C(CP3)[CH2:1][C@@H:3]12
formed C1–C3, C2–C4
barrier 26.1 kcal/mol   ΔE = -26.1 kcal/mol

C1PC(=[CH2:2])C1=[CH2:1].CCc1no[cH:4][cH:3]1>>CCC1=NO[C@@H:4]2[CH2:1]C3=C(PC3)[CH2:2][C@H:3]12
formed C1–C4, C2–C3
barrier 27.2 kcal/mol   ΔE = -26.3 kcal/mol

* * *

C=C1N[SiH:3]1C.C[C@@]12O[C@@H:1]1[C:2]2=O>>C=C1N[Si@@:3]1(C)[C@H:1]1O[C@@]1(C)[CH:2]=O
broken C1–C2, Si3–H4; formed C1–Si3, C2–H4
barrier 18.8 kcal/mol   ΔE = -65.0 kcal/mol

C[C@@]12O[C@@H]1[C:1]2=[O:2].C[SiH]1C(=[CH2:3])[NH:4]1>>C[Si@@H]1C([CH2:3][O:2][C@@H:1]2[C@H]3O[C@]32C)=[N:4]1
broken N4–H5; formed C1–H5, O2–C3
barrier 45.7 kcal/mol   ΔE = -9.4 kcal/mol

* * *

CC(/N=[C:3](\C)O[C:2]#[CH:1])=[CH:4]\N>>CC1=N[C@:3]2(C)O[C:2]2=[CH:1][C@@H:4]1N
formed C1–C4, C2–C3
barrier 53.8 kcal/mol   ΔE = -3.6 kcal/mol

* * *

O[C@H]1[C@H](F)CCC([PH2:2])=[CH:1]1>>O[C@H]1[C@H](F)CCC(=[PH:2])[CH2:1]1
broken P2–H3; formed C1–H3
barrier 60.8 kcal/mol   ΔE = -2.7 kcal/mol

O[C@@H:1]1C=C(P)CC[C@H:2]1[F:3]>>O[C:1]1=[CH:2]CCC(P)=C1.[FH:3]
broken C1–H4, C2–F3; formed F3–H4
barrier 64.3 kcal/mol   ΔE = 9.2 kcal/mol

O[C@@H]1C=C(P)C[CH2:1][C@H:2]1[F:3]>>OC1C=C(P)C[CH:1]=[CH:2]1.[FH:3]
broken C1–H4, C2–F3; formed F3–H4
barrier 64.6 kcal/mol   ΔE = 12.6 kcal/mol

F[C@@H]1C[CH2:3]C(P)=C[C@H:2]1[OH:1]>>FC1C[CH:3]=C(P)C=[CH:2]1.[OH2:1]
broken O1–C2, C3–H4; formed O1–H4
barrier 66.8 kcal/mol   ΔE = 12.8 kcal/mol

F[C@@H:3]1CCC(P)=C[C@H:2]1[OH:1]>>F[C:3]1=[CH:2]C=C(P)CC1.[OH2:1]
broken O1–C2, C3–H4; formed O1–H4
barrier 77.5 kcal/mol   ΔE = 11.2 kcal/mol

F[C@@H]1CCC([PH2:3])=C[C@H:2]1[OH:1]>>FC1CCC(=[PH:3])C=[CH:2]1.[OH2:1]
broken O1–C2, P3–H4; formed O1–H4
barrier 78.3 kcal/mol   ΔE = 8.1 kcal/mol

* * *

CN(C)C(/N=[C:2](/N)C[CH3:1])=[NH:3]>>CN(C)/C(=N/[C:2]1(N)C[CH2:1]1)[NH2:3]
broken C1–H4; formed C1–C2, N3–H4
barrier 52.0 kcal/mol   ΔE = 22.0 kcal/mol

CN(C)C(=N)/N=[C:2](\[CH2:1]C)[NH2:3]>>CN(C)C(=N)N=[C:2]=[NH:3].C[CH3:1]
broken C1–C2, N3–H4; formed C1–H4
barrier 97.3 kcal/mol   ΔE = 26.3 kcal/mol

CN(C)C(/N=[C:2](/N)C[CH3:1])=[NH:3]>>CN(C)C1=N[CH:2](N)C[CH2:1][NH:3]1
broken C1–H4; formed C1–N3, C2–H4
barrier 100.3 kcal/mol   ΔE = 1.2 kcal/mol

* * *

C/[C:1](F)=[CH:2]\CO.FC1=COC1[NH2:3]>>C[C@:1](F)([CH2:2]CO)[NH:3][C@@H]1OC=C1F
broken N3–H4; formed C1–N3, C2–H4
barrier 54.9 kcal/mol   ΔE = -24.6 kcal/mol

* * *

O=C1COC[C@@:2]([NH2:1])([OH:3])[C@]1(O)F>>O=C1COC[C:2](=[O:3])C1(O)F.[NH3:1]
broken N1–C2, O3–H4; formed N1–H4
barrier 41.1 kcal/mol   ΔE = 24.0 kcal/mol

N[C@@]1(O)COCC(=O)[C@@:1]1([OH:2])[F:3]>>NC1(O)COCC(=O)[C:1]1=[O:2].[FH:3]
broken C1–F3, O2–H4; formed F3–H4
barrier 50.6 kcal/mol   ΔE = 16.2 kcal/mol

O[C@:2]1([NH2:1])COCC(=[O:3])[C@@:4]1(O)F>>O[C:2](COC/C([OH:3])=[C:4](\O)F)=[NH:1]
broken N1–H5, C2–C4; formed O3–H5
barrier 56.7 kcal/mol   ΔE = 23.8 kcal/mol

N[C@@]1([OH:1])COC[C:2](=[O:3])[C@@]1(O)F>>N[C@@]12COC[C@@:2]([OH:3])([C@@]1(O)F)[O:1]2
broken O1–H4; formed O1–C2, O3–H4
barrier 59.0 kcal/mol   ΔE = 15.1 kcal/mol

O=C1COC[C@@:2]([NH2:1])([OH:3])[C@]1(O)F>>O=C1COC[C:2](=[NH:1])C1(O)F.[OH2:3]
broken N1–H4, C2–O3; formed O3–H4
barrier 59.9 kcal/mol   ΔE = 16.7 kcal/mol

O[C@]1([NH2:1])COC[C:2](=[O:3])[C@@]1(O)F>>O[C@]12COC[C@:2]([OH:3])([C@@]1(O)F)[NH:1]2
broken N1–H4; formed N1–C2, O3–H4
barrier 66.9 kcal/mol   ΔE = 15.7 kcal/mol